Calculated start, saddle point and product (gas phase, no zero-point energy; ±0.6 kcal/mol)

O=C=C1CNC(Cl)C1 → Cl.O=C=C1CC=NC1 (loss of hydrogen chloride)

Start (Å)
O 0.31 -3.43 -0.34
C 0.16 -2.28 -0.21
C -0.02 -0.99 -0.05
C -0.86 -0.11 -0.96
N -0.87 1.14 -0.19
C 0.36 1.25 0.50
Cl 1.77 1.71 -0.61
C 0.61 -0.15 1.04
H -0.38 0.01 -1.94
H -1.88 -0.47 -1.10
H -1.10 1.95 -0.74
H 0.35 2.04 1.24
H 0.07 -0.26 1.99
H 1.66 -0.35 1.20

Saddle point (Å), 22.6 kcal/mol above the start
O -0.31 -3.58 0.06
C -0.20 -2.42 0.03
C -0.06 -1.12 -0.01
C -0.71 -0.21 -1.03
N -0.66 1.06 -0.31
C 0.12 1.07 0.72
Cl 1.41 2.96 -0.84
C 0.66 -0.28 1.03
H -0.13 -0.09 -1.94
H -1.73 -0.47 -1.27
H -0.77 1.96 -0.78
H 0.34 1.99 1.23
H 0.47 -0.57 2.06
H 1.74 -0.23 0.89

Product (Å), 5.0 kcal/mol from the start
O -0.23 -3.71 -0.06
C -0.12 -2.55 0.02
C -0.01 -1.25 0.09
C -0.47 -0.26 -0.97
N -0.11 1.05 -0.40
C 0.43 0.91 0.74
Cl -0.52 3.90 -1.56
C 0.60 -0.49 1.25
H 0.04 -0.38 -1.92
H -1.54 -0.28 -1.15
H -0.37 2.68 -1.12
H 0.76 1.78 1.29
H 0.07 -0.62 2.20
H 1.65 -0.71 1.43

Changing bonds at start, saddle and product (Å; atoms numbered as listed): N5–H11 1.01, 1.02, 1.80; C6–Cl7 1.85, 2.77, 3.89; Cl7–H11 2.88, 2.40, 1.31


CO/C=N/CC(C)(C)N → C=NCOC.CC(C)=N

Start (Å)
C -2.64 0.40 2.34
O -1.74 -0.66 2.67
C -0.59 -0.65 1.98
N -0.30 0.22 1.11
C 0.98 0.07 0.45
C 0.82 -0.05 -1.07
C 0.16 1.20 -1.63
C 2.19 -0.24 -1.69
N -0.01 -1.20 -1.45
H -3.51 0.24 2.97
H -2.18 1.36 2.54
H -2.92 0.35 1.29
H 0.05 -1.48 2.28
H 1.53 -0.81 0.81
H 1.59 0.95 0.67
H 0.76 2.08 -1.40
H -0.83 1.34 -1.20
H 0.06 1.11 -2.71
H 2.85 0.60 -1.46
H 2.66 -1.15 -1.32
H 2.10 -0.32 -2.78
H -0.92 -1.12 -1.01
H 0.41 -2.06 -1.11

Saddle point (Å), 65.4 kcal/mol above the start
C -2.57 -0.19 1.98
O -1.54 -1.13 2.25
C -0.35 -0.86 1.61
N 0.03 0.43 1.44
C 1.18 0.60 0.83
C 0.66 -0.01 -1.20
C 0.16 1.31 -1.73
C 2.06 -0.43 -1.58
N -0.21 -1.01 -0.99
H -3.47 -0.60 2.42
H -2.34 0.78 2.41
H -2.71 -0.07 0.90
H 0.40 -1.59 1.94
H 1.96 -0.16 0.88
H 1.49 1.62 0.63
H 0.94 2.07 -1.70
H -0.69 1.65 -1.16
H -0.14 1.19 -2.78
H 2.79 0.33 -1.33
H 2.32 -1.37 -1.11
H 2.09 -0.57 -2.67
H -1.16 -0.65 -1.10
H -0.37 -1.18 0.33

Product (Å), 28.8 kcal/mol from the start
C -1.81 -0.47 1.90
O -0.62 -0.84 2.58
C 0.48 -0.90 1.72
N 0.92 0.43 1.33
C 2.12 0.72 1.59
C -0.36 -0.01 -1.80
C -0.59 1.48 -1.80
C 1.04 -0.46 -2.09
N -1.25 -0.88 -1.56
H -2.61 -0.50 2.64
H -1.73 0.53 1.48
H -2.03 -1.18 1.10
H 1.27 -1.44 2.27
H 2.81 0.02 2.08
H 2.51 1.70 1.32
H -0.06 1.91 -0.96
H -1.64 1.72 -1.72
H -0.19 1.93 -2.71
H 1.74 0.03 -1.40
H 1.12 -1.54 -1.98
H 1.33 -0.17 -3.10
H -2.15 -0.43 -1.39
H 0.23 -1.44 0.80

Bond lengths, start to saddle to product (Å; atoms in order): C5–C6 1.54, 2.18, 4.27; N9–H23 1.01, 1.34, 2.84; C3–H23 3.54, 1.33, 1.10